Loss of hydrogen sulfide, calculated barrier (gas phase, electronic energies; closed-shell steps only; from a machine-learned potential)

(barrier; kcal/mol)
C/C(S)=C/N(C)C | C=C=CN(C)C.S | 87.8 ± 0.5
CO[C@@](C)(CCS)[C@](C)(P)Br | C=C[C@](C)(OC)[C@](C)(P)Br.S | 76.7 ± 0.8
C=C(C)SCC(C)(S)NN | C=C(C)SC/C(C)=N/N.S | 41.9 ± 0.8
CCC1=C(CS)C1 | C=C1C/C1=C/C.S | 53.3 ± 0.5
CCC1=C(CS)C1 | C=C1C=C1CC.S | 57.5 ± 2.1
C[C@@H](O)[C@@H](N)SS | CC(O)C(N)=S.S | 73.0 ± 2.1